Calculated start, saddle point and product (gas phase, electronic energies; ±0.03 eV)

C=CC(C)(CC(C)=O)NC → C=C(C)OC/C=C(\C)NC ([3,3] sigmatropic shift)

Reactant (Å):
C 1.432 -1.856 1.112
C 0.302 -1.179 1.312
C -0.530 -0.476 0.268
C -1.773 -1.336 0.009
C 0.212 -0.331 -1.079
C 1.584 0.312 -1.096
C 1.787 1.652 -0.434
O 2.508 -0.235 -1.661
N -0.969 0.782 0.886
C -1.804 1.661 0.085
H 1.899 -1.944 0.141
H 1.923 -2.349 1.938
H -0.124 -1.125 2.309
H -1.476 -2.326 -0.329
H -2.353 -1.431 0.925
H -2.404 -0.890 -0.760
H -0.424 0.257 -1.749
H 0.327 -1.312 -1.538
H 0.941 2.318 -0.593
H 2.700 2.099 -0.817
H 1.902 1.497 0.640
H -0.166 1.290 1.226
H -1.992 2.569 0.655
H -1.375 1.955 -0.881
H -2.767 1.192 -0.106

Transition state (Å), 1.76 eV above it:
C 1.373 -1.735 0.820
C 0.460 -0.829 1.283
C -0.739 -0.510 0.623
C -1.479 -1.493 -0.231
C 0.459 0.369 -1.525
C 1.706 0.379 -0.935
C 2.244 1.660 -0.345
O 2.376 -0.688 -0.724
N -1.470 0.533 1.107
C -2.547 1.134 0.349
H 1.118 -2.473 0.078
H 2.293 -1.898 1.359
H 0.774 -0.145 2.066
H -0.808 -2.249 -0.622
H -2.233 -1.984 0.389
H -1.982 -1.015 -1.066
H -0.054 1.295 -1.749
H 0.121 -0.533 -2.012
H 1.664 2.532 -0.643
H 3.281 1.797 -0.646
H 2.233 1.577 0.745
H -0.934 1.182 1.658
H -2.959 1.956 0.928
H -2.196 1.517 -0.615
H -3.341 0.414 0.173

Product (Å), at 0.53 eV:
C 1.412 -1.035 0.357
C 0.287 -0.474 1.157
C -1.029 -0.680 0.979
C -1.632 -1.469 -0.144
C 0.883 0.678 -1.834
C 2.004 0.762 -1.110
C 3.093 1.748 -1.371
O 2.337 -0.023 -0.052
N -1.958 -0.208 1.916
C -3.195 0.385 1.429
H 1.077 -1.596 -0.515
H 2.023 -1.698 0.969
H 0.595 0.133 2.003
H -0.877 -1.972 -0.737
H -2.314 -2.222 0.252
H -2.207 -0.820 -0.807
H 0.754 1.350 -2.667
H 0.094 -0.025 -1.625
H 2.851 2.373 -2.226
H 4.031 1.227 -1.561
H 3.241 2.381 -0.497
H -1.510 0.383 2.600
H -3.766 0.737 2.284
H -3.035 1.225 0.746
H -3.796 -0.364 0.919

Bond lengths, start to saddle to product (Å; atoms in order): C3-C5 1.55, 2.61, 3.66; C1-O8 3.39, 2.12, 1.43